Computed reactions and their energies (gas phase, electronic energies; relative to separate molecules; products apart, ions in contact; closed-shell steps only; from a machine-learned potential, ±0.7 kcal/mol)

**C=CCCC(=C)C(O)(Cl)NC**

| product | reaction energy (kcal/mol) | kind |
|---|---|---|
| C=CCCC(=C)C(=O)Cl.CN | 6 | loss of methylamine |
| C=CCCC(=C)/C(Cl)=N\C.O | 11 | loss of water |
| C=CCCC=C.CNC(=O)Cl | -4 |  |

* * *

**CSC[C@@]1(S)[C@@H](C)[C@@]1(C)F**

| product | reaction energy (kcal/mol) | kind |
|---|---|---|
| CCC(C)(F)C(=S)CSC | -12 |  |
| CSCC(=S)[C@@H](C)[C@@H](C)F | -12 |  |
| C=C1[C@H](C)[C@]1(S)CSC.F | 25 | loss of hydrogen fluoride |
| CSC.C[C@@H]1C(=S)[C@]1(C)F | 35 |  |

* * *

**N=C1CNCCBC1=O**

| product | reaction energy (kcal/mol) | kind |
|---|---|---|
| C=C(N)C1=[O+][BH-]1CC=N | 6 |  |
| NC12CN1CCBC2=O | 10 |  |
| NC1=CNCCBC1=O | -9 | [1,3] hydrogen shift |

* * *

**N=C1C=CC1Br.S=NCCl**

| product | reaction energy (kcal/mol) | kind |
|---|---|---|
| N=C1[C@@H](S/N=C/Cl)C[C@@H]1Br | -46 | addition |
| ClCN1SNC2=C[C@@H]1[C@@H]2Br | 15 | [4+2] cycloaddition |

* * *

**CCC1=C=CC=C(C)SC1O**

| product | reaction energy (kcal/mol) | kind |
|---|---|---|
| CCC(=C=C/C=C(/C)S)C=O | -6 |  |
| CC/C(=C\O)c1ccc(C)s1 | -42 | [1,3] shift of a group |
| CCC=C=C/C=C(/C)SC=O | -5 |  |
| CCC1=C2C=C[C@@H](C)S[C@]21O | 11 |  |

* * *

**O=C(O)C1=NS1.O=C1SC1O**

| product | reaction energy (kcal/mol) | kind |
|---|---|---|
| O=C(OC(=O)C(O)S)C1=NS1 | -21 |  |
| O=C(O)C1=NC(=O)C(O)SS1 | -76 |  |

* * *

**O[C@@]12CC[C@]1(C#CBr)C2**

| product | reaction energy (kcal/mol) | kind |
|---|---|---|
| O=C1CCC(=C=CBr)C1 | -47 |  |
| OC1=CCC(=C=CBr)C1 | -37 |  |

* * *

**CC(C)(C)[NH2+]CCCl**

| product | reaction energy (kcal/mol) | kind |
|---|---|---|
| CC/C(C)=[NH+]/CCCl.[H][H] | 27 | loss of hydrogen |

* * *

**CC1=C=NNC(C)C1**

| product | reaction energy (kcal/mol) | kind |
|---|---|---|
| C=C(C)C#N.CC=N | -40 | retro-[4+2] cycloaddition |

* * *

**C[C@@H]1COC2=C(C2)[C@]1(C)N**

| product | reaction energy (kcal/mol) | kind |
|---|---|---|
| C/C(N)=C1\CC1=O.C=CC | -2 | retro-[4+2] cycloaddition |
| CC(=N)C(C)COC1=CC1 | 1 |  |
| CC1(C)[C@@]2(CC2=O)[C@]1(C)N | -16 |  |

* * *

**C=C(ON)C(C)C(=O)Cl**

| product | reaction energy (kcal/mol) | kind |
|---|---|---|
| C=C1ONC(=O)C1C.Cl | 0 | loss of hydrogen chloride |
| C=C1ON[C@@](O)(Cl)[C@@H]1C | -2 |  |
| C=C(ON)/C(C)=C(/O)Cl | 18 | [1,3] hydrogen shift |

* * *

**CC1PC(=C/O)/C1=C\O**

| product | reaction energy (kcal/mol) | kind |
|---|---|---|
| CC1PC(C=O)=C1CO | -3 | [1,5] hydrogen shift |
| CC1PC(CO)=C1C=O | -2 | [1,5] hydrogen shift |
| CC1P=C(CO)/C1=C\O | -3 | [1,3] hydrogen shift |